Hydrogen transfer between molecules, calculated (gas phase, no zero-point energy; relative to the pair in contact; products in contact; from a machine-learned potential, ±0.8 kcal/mol)

(reaction energy, barrier; kcal/mol)
- C=[N+]([O-])[O-].CC(=O)/C=C\CCl → C=C([O-])/C=C\CCl.C=[N+]([O-])O: 12.4, 18.2
- C=[N+]([O-])[O-].CC(=O)/C=C\CCl → C/C([O-])=C/C=C/Cl.C=[N+]([O-])O: 3.7, 20.5
- C=[N+]([O-])[O-].CC(=O)/C=C\CCl → CC([O-])=C=CCCl.C[N+](=O)[O-]: 19.5, 25.4
- C=[N+]([O-])[O-].CC(=O)/C=C\CCl → CC(=O)/C=[C-]\CCl.C[N+](=O)[O-]: 25.6, 29.2